Loss of hydrogen bromide, calculated (gas phase, electronic energies; reactants and products apart; closed-shell steps only; from a machine-learned potential)

(barrier, reaction energy; eV)
OOCBr.S>>Br.C=O.OS  1.23 ± 0.02  -1.15 ± 0.02
SC[C@@H]1CS[C@H]1Br>>Br.SCC1=CSC1  1.82 ± 0.02  +0.89 ± 0.02
CSC(CN)(CCl)C(C)(C)Br>>Br.C=C(C)C(CN)(CCl)SC  1.89 ± 0.03  +0.80 ± 0.04
C#CCC(F)(Br)C=C=C>>Br.C#C/C=C(/F)C=C=C  1.94 ± 0.03  +0.58 ± 0.03
C[C@@H]1N[C@]1(F)Br>>Br.CC1N=C1F  2.15 ± 0.02  +1.14 ± 0.02
CCCC(Br)PF>>Br.CCC/C=P/F  2.19 ± 0.02  +0.70 ± 0.02
C/N=C(\C=O)CC(C)(F)Br>>Br.C=C(F)C/C(C=O)=N/C  2.22 ± 0.03  +1.01 ± 0.03
N#CC(=S)CCBr>>Br.C=CC(=S)C#N  2.48 ± 0.02  +0.70 ± 0.02
O=C1CC(CBr)C1>>Br.O=C1C[C@@H]2C[C@H]12  2.94 ± 0.02  +1.17 ± 0.02
CC(C)/C(=C/Br)C1CCC1>>Br.CC1CCC1=C1CCC1  3.73 ± 0.03  +1.04 ± 0.03